Substituent effects on [R]CC=N with methanethiol (addition), calculated (gas phase, electronic energies; relative to separate molecules; lowest routes found; machine-learned potential, ±0.5 kcal/mol)

R = isopropyl: CC(C)CC=N.CS → CSC(N)CC(C)C

barrier, kcal/mol
CN(C)CC=N.CS → CSC(N)CN(C)C: 29.2
CC=N.CS → CSC(C)N: 28.6
CCC=N.CS → CCC(N)SC: 28.6
CS.N=CCBr → CSC(N)CBr: 31.6
CC#CCC=N.CS → CC#CCC(N)SC: 32.6
CC(C)CC=N.CS → CSC(N)CC(C)C: 29.3